Calculated reaction energies (gas phase, electronic energies; products apart; closed-shell steps only; ±0.03 eV)

C=C/C(=C\BC)CN
- CB1CC=C(CN)C1: energy change -0.98 eV


CCC(N)N1C=CO1
- CCC(N)/N=C/C=O: energy change -2.41 eV
- CCC(N)/N=C\C=O: energy change -2.15 eV
- C1=NOC1.CCC=N: energy change +0.49 eV
- CCC(N)N1[C]CO1: energy change +1.05 eV


O/C(S)=C1/CNCCC1=S
- O=C(S)C1=C(S)CCNC1: energy change -0.18 eV
- OC(=S)C1=C([S-])CC[NH2+]C1: energy change +0.55 eV
- OC(=S)C1=C(S)CCNC1: energy change -0.08 eV
- OC(=S)C1CNCCC1=S: energy change -0.01 eV
- O=C=C1CNCCC1=S.S: energy change +0.97 eV


CCN(C)/N=C/S
- CCN(C)NC=S: energy change -0.29 eV
- CC[NH+](C)/N=[C-]/S: energy change +1.54 eV
- C/N=N/CS.C=C: energy change +1.00 eV


CN1OCCC1/C=C\Br
- C=NOCC/C=C/CBr: energy change +0.11 eV
- C=NC(/C=C\Br)CCO: energy change -1.04 eV


COC(N)(O)/C(Cl)=C/S
- CO.NC(=O)/C(Cl)=C/S: energy change -0.08 eV
- COC(=O)/C(Cl)=C/S.N: energy change -0.15 eV
- CO.N=C(O)/C(Cl)=C/S: energy change +0.42 eV
- C=O.N/C(O)=C(/Cl)CS: energy change +0.75 eV
- COC(N)=O.S/C=C\Cl: energy change -0.32 eV
- COC(=N)/C(Cl)=C/S.O: energy change +0.25 eV


CC/N=C/N(C)C#N
- CCN(C#N)/C=N/C: energy change -0.02 eV
- C=C.CN(C#N)C=N: energy change +0.95 eV


CC/C(=C/CN(C)S)C(C)=O
- C=CC(CC)C(C)=O.C=NS: energy change +0.73 eV
- C=C(O)/C(=C\CN(C)S)CC: energy change +0.48 eV
- CC/C=C/CN(C)SC(C)=O: energy change -0.24 eV